Easiest reactions found, calculated (gas phase, electronic energies; ±0.6 kcal/mol)

reaction, reaction energy, barrier (kcal/mol)
CCC/N=C(\Br)C(C)=S >> C=C1SC1(Br)NCCC  +18.3  44.5
CCC/N=C(\Br)C(C)=S >> C=C(S)/C(Br)=N/CCC  +1.1  60.3
CCC/N=C(\Br)C(C)=S >> CC/C=N/C(Br)=C(\C)S  +0.1  63.4